Computed reactions, easiest found (electronic energies, gas phase; products apart; ±0.5 kcal/mol)

CC(O)(C#CC#CO)C=C=O
1. C[C@@]1(O)C2=C=C=C(O)C(=O)[C@H]21; barrier 52 kcal/mol, ΔE = 24 kcal/mol
2. C=C=O.CC(=O)C#CC#CO; barrier 60 kcal/mol, ΔE = 9 kcal/mol
3. CC(O)(C#CC=C=O)C=C=O; barrier 61 kcal/mol, ΔE = -26 kcal/mol
4. CC1(O)C(=C=O)C1=C=C=CO; barrier 75 kcal/mol, ΔE = 9 kcal/mol
5. O=C=CC1(O)CC1=C=C=CO; barrier 80 kcal/mol, ΔE = 6 kcal/mol
6. CC1=C(C=C=O)C(C#CO)O1; barrier 108 kcal/mol, ΔE = 0 kcal/mol